[R]C1C=CCC1 with hydrogen cyanide (addition): computed barriers for 16 substituents R (gas phase, no zero-point energy; relative to separate molecules; lowest routes found; from a machine-learned potential, ±0.03 eV)

R = cyanomethyl: C#N.N#CCC1C=CCC1 → N#CCC1=CC(C=N)CC1

| R | barrier (eV) | reaction energy (eV) |
|---|---|---|
| benzyl | 1.60 | -0.51 |
| acetyl | 1.56 | -0.54 |
| methoxy | 1.72 | -0.67 |
| carboxy | 1.58 | -0.49 |
| ethyl | 1.61 | -0.52 |
| fluoromethyl | 1.68 | -0.42 |
| trimethylsilyl | 1.50 | -0.53 |
| cyanomethyl | 1.70 | -0.43 |
| acetoxy | 1.84 | -0.31 |
| aminomethyl | 1.67 | -0.47 |
| 4-aminophenyl | 1.60 | -0.61 |
| methylthio | 1.71 | -0.54 |
| 4-methylphenyl | 1.60 | -0.60 |
| methyl | 1.61 | -0.52 |
| 2-furyl | 1.63 | -0.60 |
| oxiranyl | 1.64 | -0.46 |